Computed reactions, easiest found (electronic energies, gas phase; machine-learned potential)

{"reactant": "CC(Cl)N1OS1", "reactions_kcal_mol": [{"product": "CC(Cl)N=S=O", "barrier": 19, "reaction_energy": -60, "error": 2, "type": "ring opening"}, {"product": "C/C=N/OSCl", "barrier": 59, "reaction_energy": -23, "error": 2}]}